Calculated reaction energies (gas phase, no zero-point energy; reactants and products apart; ±0.8 kcal/mol)

**NN/C=C(\N)O.P/C=C/CCS**

| product | reaction energy (kcal/mol) |
|---|---|
| NNCC(N)=O.P/C=C/CCS | -24.4 |
| N=C(O)[C@H](NN)[C@@H](CP)CCS | -32.8 |

---

**C=C(ONC)[C@]1(C)ON[C@@H]1[SiH3]**

| product | reaction energy (kcal/mol) |
|---|---|
| C=N.CC(=O)[C@]1(C)ON[C@@H]1[SiH3] | -30.6 |
| C=C(ONC)C(C)=O.N=C[SiH3] | -31.6 |
| CNO/C(C)=C(\C)O/N=C/[SiH3] | -13.4 |